Calculated relative energies of isomers, kJ/mol (gas phase, no zero-point energy; best shapes found; machine-learned potential, ±3 kJ/mol)

| isomer | energy |
|---|---|
| CC(C)=C/C(C)=C/SN | 0 |
| C=C(C)C/C(C)=C/SN | 9 |
| C=C1CC(C)(C)C1SN | 31 |
| CC1(C)C=C(CSN)C1 | 44 |
| C=C1[CH-][S+](N)C(C)(C)C1 | 93 |

---

| isomer | energy |
|---|---|
| CC1(S)CC(=O)N=C1Br | 0 |
| C=C1SCC(O)=NC1Br | 31 |
| C=C1SC(C)(O)N=C1Br | 36 |
| C=C1SCC(O)N=C1Br | 65 |
| C=C1N=C(Br)C(S)CO1 | 95 |
| C=C1SC1(Br)/N=C(\C)O | 130 |
| C=C(O)/N=C(/Br)C(=C)S | 153 |

---

| isomer | energy |
|---|---|
| C=NN(BO)C(CC)CC | 0 |
| CCC(CC)N/N=C\BO | 77 |
| CCC(CC)/N=N/CBO | 78 |

---

| isomer | energy |
|---|---|
| O=CC(C/C=C/Cl)CC(=O)O | 0 |
| C=CC(Cl)O/C=C/CC(=O)O | 74 |
| C=CC(Cl)O/C=C/C=C(O)O | 162 |

---

| isomer | energy |
|---|---|
| N[C@@H]1C=C[C@H](CC=O)O1 | 0 |
| N/C=C/CC(C=O)C=O | 23 |
| C=CC(N)O/C=C/C=O | 58 |
| C=[C-]C([NH3+])O/C=C/C=O | 368 |

---

| isomer | energy |
|---|---|
| C#CC(C=O)C/C=C/CC#N | 0 |
| C#C/C=C/OC(C=C)CC#N | 56 |
| C#C/C=C/O/C=C/CN=C=C | 183 |